Easiest reactions found, calculated (gas phase, no zero-point energy; reactants and products apart; closed-shell steps only)

**CC1(C)CCC2(O)CN=NP12**
* C=C(C)CCC1(O)CN=NP1, reaction energy 1.04 ± 0.03 eV, activation energy 2.90 ± 0.03 eV
* CC1(C)CC/C(O)=C\N=N/P1, reaction energy 1.25 ± 0.03 eV, activation energy 3.05 ± 0.09 eV
* CC1(C)CCC(=O)C/N=N\P1, reaction energy 0.80 ± 0.03 eV, activation energy 3.24 ± 0.03 eV
* CCC(C)(C)P1N=NCC1=O, reaction energy 0.41 ± 0.03 eV, activation energy 3.74 ± 0.03 eV
**C=C=C(CS)C1(Cl)CN1**
* C=C=C(CS)C1=NC1.Cl, reaction energy 0.87 ± 0.03 eV, activation energy 1.48 ± 0.03 eV  (loss of hydrogen chloride)
* C=C/C(CS)=C(/Cl)C=N, reaction energy -1.34 ± 0.03 eV, activation energy 2.18 ± 0.09 eV
* C=C=C(CS)/C(Cl)=N/C, reaction energy -0.83 ± 0.03 eV, activation energy 2.69 ± 0.03 eV
**C#C/C(O)=C/C(Cl)C=S**
* C#CC(=O)[C@H]1[C@@H](S)[C@@H]1Cl, reaction energy 0.03 ± 0.03 eV, activation energy 0.77 ± 0.03 eV
* C#CC(=O)/C=C/C=S.Cl, reaction energy 0.24 ± 0.03 eV, activation energy 0.85 ± 0.03 eV  (loss of hydrogen chloride)
* C#CC1=C[C@H](Cl)[C@@H](S)O1, reaction energy -0.43 ± 0.03 eV, activation energy 1.38 ± 0.03 eV
* C#C/C(O)=C/C1(Cl)CS1, reaction energy -0.02 ± 0.03 eV, activation energy 2.07 ± 0.03 eV
* OC(=C=CCl)/C=C/C=S, reaction energy -0.19 ± 0.03 eV, activation energy 2.09 ± 0.03 eV  ([1,5] shift of a group)
* C#CC(=O)CC(Cl)C=S, reaction energy -0.33 ± 0.03 eV, activation energy 2.74 ± 0.03 eV  ([1,3] hydrogen shift)
**CONC(C)O.NNC(=O)F**
* CONC(C)OC(=O)NN.F, reaction energy -0.24 ± 0.03 eV, activation energy 1.59 ± 0.03 eV
* CON[C@H](C)O[C@@](O)(F)NN, reaction energy 0.07 ± 0.03 eV, activation energy 1.93 ± 0.03 eV  (addition)
* CON[C@H](C)O[C@](O)(F)NN, reaction energy -0.02 ± 0.03 eV, activation energy 2.01 ± 0.03 eV  (addition)
**CC/C=C(/C=O)C(N)O**
* CCC=C(C=O)C=O.N, reaction energy 0.42 ± 0.03 eV, activation energy 1.67 ± 0.03 eV  (loss of ammonia)
* CC/C=C(\C=N)C=O.O, reaction energy 0.47 ± 0.03 eV, activation energy 2.55 ± 0.03 eV  (loss of water)
**BC1=C(S)NC1**
* BC(=C)C(=N)S, reaction energy -0.42 ± 0.02 eV, activation energy 1.13 ± 0.02 eV  (ring opening)
* BC1=C([S-])[NH2+]C1, reaction energy 0.26 ± 0.02 eV, activation energy 1.85 ± 0.02 eV  ([1,3] hydrogen shift)
* BC1CN=C1S, reaction energy 0.15 ± 0.02 eV, activation energy 3.01 ± 0.03 eV